Calculated reactions and barriers (gas phase, no zero-point energy; reactants and products apart; closed-shell steps only; from a machine-learned potential)

C([NH2:3])#[C:4]C1=CC1.Cl[C:2]#[CH:1]>>Cl/[CH:2]=[CH:1]/[C:4](=C=[NH:3])C1=CC1
broken N3-H5; formed C1-C4, C2-H5
barrier 25 ± 1 kcal/mol   ΔE -61 ± 1 kcal/mol

C([NH2:3])#[C:4]C1=CC1.Cl[C:2]#[CH:1]>>Cl[C:2](=[CH2:1])[C:4](=C=[NH:3])C1=CC1
broken N3-H5; formed C1-H5, C2-C4
barrier 27 ± 1 kcal/mol   ΔE -61 ± 1 kcal/mol

Cl[C:2]#[CH:1].N[C:3]#CC1=[CH:4]C1>>N[C:3]1=C=C2C[CH:4]2[C:2](Cl)=[CH:1]1
formed C1-C3, C2-C4
barrier 30 ± 1 kcal/mol   ΔE -64 ± 1 kcal/mol

C[C@H]1[C@H](N)[C@@H:2](C)[C@@H](C)[NH:1]1>>C[C@H]1[C@H](N)[C-:2](C)[C@@H](C)[NH2+:1]1
broken C2-H3; formed N1-H3
barrier 78 ± 1 kcal/mol   ΔE 66 ± 1 kcal/mol

C[C@H]1N[C@@H:1](C)[C@H:2]([NH2:3])[C@H]1C>>C[C@H]1N[C:1](C)=[CH:2][C@H]1C.[NH3:3]
broken C1-H4, C2-N3; formed N3-H4
barrier 80 ± 1 kcal/mol   ΔE 9 ± 1 kcal/mol

C[C@H]1N[C@@H](C)[C@H:1]([NH2:2])[C@H:3]1C>>C[C@@H](N[C@@H](C)[CH:1]=[NH:2])[CH2:3]C
broken C1-C3, N2-H4; formed C3-H4
barrier 99 ± 1 kcal/mol   ΔE 13 ± 1 kcal/mol

C[C@H]1N[C@@H:1]([CH3:2])[C@H:3](N)[C@H]1C>>C[C@H]1N[CH:1]=[C:3](N)[C@H]1C.[CH4:2]
broken C1-C2, C3-H4; formed C2-H4
barrier 103 ± 2 kcal/mol   ΔE 16 ± 1 kcal/mol

C[SiH2:1][CH2:2][CH2:3][O:4]C1CC1>>C[SiH2:1][O:4]C1CC1.[CH2:2]=[CH2:3]
broken Si1-C2, C3-O4; formed Si1-O4
barrier 42 ± 1 kcal/mol   ΔE -5 ± 1 kcal/mol

C[SiH2][CH2:1][CH2:2][O:3]C1CC1>>C1CC1[OH:3].C[SiH2][CH:1]=[CH2:2]
broken C1-H4, C2-O3; formed O3-H4
barrier 68 ± 1 kcal/mol   ΔE 17 ± 1 kcal/mol

C[SiH2]CCO[CH:1]1[CH2:2][CH2:3]1>>C[SiH2]CCO[CH2:1][CH:2]=[CH2:3]
broken C1-C3, C2-H4; formed C1-H4
barrier 70 ± 1 kcal/mol   ΔE -5 ± 1 kcal/mol

C1CC1OC[CH2:3][SiH2:2][CH3:1]>>C1CC1OC[CH3:3].[CH2:1]=[SiH2:2]
broken C1-H4, Si2-C3; formed C3-H4
barrier 95 ± 1 kcal/mol   ΔE 52 ± 1 kcal/mol